Calculated reactions (gas phase, no zero-point energy; closed-shell steps only; ±3 kJ/mol)

C/C(=[C:3]1/SNC[C:2](=[CH2:1])C1C)[NH2:4] → CC([C@:3]12SNC[C@@:2]1([CH3:1])[C@@H]2C)=[NH:4] (rearrangement): broken N4-H5; formed C1-H5, C2-C3; ΔE +35 kJ/mol, barrier 239 kJ/mol

C=[C:1]1CNS/C(=C(\N)[CH3:2])[CH:3]1C → C=[CH:1]CNS/C(C(N)=[CH2:2])=[CH:3]/C (rearrangement): broken C1-C3, C2-H4; formed C1-H4; ΔE +97 kJ/mol, barrier 323 kJ/mol